Loss of fluoromethane, calculated (electronic energies, gas phase; closed-shell steps only; machine-learned potential, ±0.6 kcal/mol)

barrier in kcal/mol
CO/C(F)=N\P(F)Br>>CF.O=C=NP(F)Br  69.2
COC1(F)CCCS1>>CF.O=C1CCCS1  79.1
CNC(O)(F)CN>>CF.N=C(O)CN  84.2
O=C(CO)C(O)CF>>CF.O=CC(=O)CO  111.1